Computed reactant, transition state and product (gas phase, electronic energies; ±0.8 kcal/mol)

C[C@]1(C=O)C[C@]2(CN=NO2)O1 → CC1(C=O)CCC(=O)O1.N#N (loss of nitrogen)

Reactant (Å):
C 1.4 1.5 1.0
C 1.0 0.4 0.1
C 2.2 -0.2 -0.6
O 2.6 0.2 -1.6
C -0.2 0.6 -0.9
C -0.8 -0.6 -0.2
C -2.2 -0.6 0.5
N -2.7 -1.9 0.2
N -2.0 -2.5 -0.6
O -0.9 -1.7 -1.0
O 0.2 -0.7 0.8
H 2.1 1.1 1.8
H 1.9 2.3 0.5
H 0.5 1.9 1.5
H 2.7 -1.0 -0.0
H -0.7 1.6 -0.7
H -0.0 0.5 -1.9
H -2.2 -0.4 1.5
H -2.9 0.1 -0.0

Transition state (Å), 22.7 kcal/mol above it:
C 1.3 1.4 1.2
C 1.0 0.3 0.1
C 2.2 -0.1 -0.6
O 2.6 0.5 -1.6
C -0.2 0.7 -0.8
C -0.7 -0.8 -0.3
C -2.0 -0.3 0.2
N -2.8 -1.9 0.6
N -2.4 -2.8 0.0
O -0.8 -1.7 -1.2
O 0.3 -0.8 0.7
H 2.0 0.9 1.9
H 1.8 2.2 0.7
H 0.4 1.6 1.7
H 2.7 -1.0 -0.2
H -0.8 1.6 -0.5
H -0.0 0.7 -1.9
H -2.0 0.2 1.1
H -2.7 0.0 -0.5

Product (Å), at -91.7 kcal/mol:
C 1.2 1.2 1.3
C 1.0 0.6 -0.0
C 2.3 0.6 -0.8
O 2.6 1.5 -1.6
C -0.2 1.2 -0.8
C -0.7 -1.1 -0.1
C -1.3 0.3 -0.5
N -3.8 -3.6 1.1
N -3.4 -4.5 0.6
O -1.2 -2.1 -0.0
O 0.7 -0.8 0.1
H 1.9 0.6 1.9
H 1.5 2.2 1.2
H 0.2 1.1 1.9
H 3.0 -0.2 -0.5
H -0.3 2.2 -0.6
H 0.1 1.1 -1.9
H -1.9 0.6 0.4
H -2.1 0.1 -1.3

Changing bonds at start, saddle and product (Å; atoms numbered as listed): C5–C6 1.53, 1.68, 2.39; C7–N8 1.47, 1.82, 4.86; N9–O10 1.45, 2.29, 3.31; C5–C7 2.68, 2.33, 1.52


CN(C)C1C=COC1 → C1=CCOC1.C=NC

Reactant (Å):
O 1.9 1.5 0.0
C 1.6 1.0 1.2
C 1.0 -0.2 1.2
C 0.7 -0.5 -0.3
C 1.5 0.5 -1.0
N -0.8 -0.4 -0.7
C -1.4 0.9 -0.3
C -1.5 -1.5 -0.2
H 1.9 1.5 2.1
H 0.7 -0.8 2.0
H 1.0 -1.5 -0.6
H 1.1 1.0 -1.8
H 2.5 0.1 -1.3
H -0.7 1.7 -0.7
H -1.5 1.0 0.8
H -2.3 0.9 -0.8
H -1.6 -1.5 0.9
H -2.5 -1.5 -0.6
H -1.1 -2.5 -0.5

Transition state (Å), 55.1 kcal/mol above it:
O 1.6 1.5 -0.1
C 1.0 1.0 1.1
C 1.0 -0.5 1.0
C 0.7 -0.6 -0.5
C 1.5 0.5 -1.1
N -0.8 -0.4 -0.6
C -1.2 0.9 -0.4
C -1.6 -1.4 0.0
H 1.4 1.4 2.0
H 0.7 -1.2 1.7
H 0.9 -1.6 -0.9
H 1.1 0.9 -2.0
H 2.5 0.2 -1.3
H -0.8 1.7 -1.0
H -0.2 1.3 1.0
H -2.2 1.0 0.0
H -1.8 -1.2 1.1
H -2.5 -1.5 -0.5
H -1.1 -2.4 -0.0

Product (Å), at 16.4 kcal/mol:
O 1.5 1.3 0.0
C 1.2 0.7 1.3
C 1.3 -0.8 1.1
C 1.6 -1.0 -0.2
C 1.8 0.3 -0.9
N -1.6 -0.0 -1.1
C -1.6 1.2 -0.7
C -2.3 -1.0 -0.3
H 2.0 1.1 2.0
H 1.2 -1.5 1.9
H 1.8 -2.0 -0.6
H 1.0 0.3 -1.7
H 2.8 0.4 -1.3
H -1.0 1.9 -1.3
H 0.2 1.0 1.6
H -2.1 1.5 0.2
H -2.8 -0.5 0.5
H -3.1 -1.5 -0.9
H -1.7 -1.7 0.1

Changing bonds at start, saddle and product (Å; atoms numbered as listed): C4–N6 1.47, 1.55, 3.49; C7–H15 1.10, 1.77, 2.97; C2–H15 3.11, 1.20, 1.09


C=C(CF)CO/C=C/B(O)O → C=C(CF)CC(C=O)B(O)O ([3,3] sigmatropic shift)

Reactant (Å):
C -1.4 -1.8 -1.5
C -1.7 -0.6 -1.2
C -2.0 -0.1 0.2
O -1.0 0.8 0.7
C 0.2 0.3 1.0
C 1.2 1.1 1.3
C -1.7 0.5 -2.2
F -2.9 1.1 -2.2
B 2.6 0.5 1.6
O 2.8 -0.8 1.5
O 3.6 1.4 1.9
H -1.4 -2.6 -0.7
H -1.2 -2.1 -2.5
H -2.0 -1.0 0.9
H -2.9 0.4 0.3
H 0.3 -0.7 0.9
H 1.1 2.2 1.3
H -1.4 0.1 -3.2
H -0.9 1.3 -1.9
H 3.7 -1.1 1.7
H 4.5 1.0 2.1

Transition state (Å), 32.0 kcal/mol above it:
C -0.4 -0.8 -0.8
C -1.5 -0.0 -0.8
C -2.3 -0.1 0.2
O -1.3 0.7 1.7
C -0.1 0.1 1.7
C 0.8 0.3 0.7
C -1.5 1.2 -1.7
F -2.7 1.4 -2.3
B 2.2 -0.4 0.7
O 2.4 -1.5 1.4
O 3.2 0.2 -0.1
H -0.4 -1.7 -0.3
H 0.4 -0.7 -1.6
H -2.5 -1.0 0.7
H -3.2 0.6 0.3
H -0.0 -0.8 2.3
H 0.7 1.2 0.1
H -0.7 1.2 -2.5
H -1.3 2.1 -1.0
H 3.2 -1.9 1.4
H 4.0 -0.3 -0.1

Product (Å), at -11.7 kcal/mol:
C -0.1 -0.6 -0.5
C -1.5 -0.1 -0.8
C -2.6 -0.7 -0.4
O -0.2 1.4 2.4
C -0.0 0.4 1.8
C 0.7 0.3 0.5
C -1.5 1.2 -1.5
F -2.8 1.6 -1.9
B 2.1 -0.3 0.7
O 2.3 -1.3 1.5
O 3.2 0.2 -0.1
H -0.2 -1.6 -0.1
H 0.5 -0.7 -1.5
H -2.5 -1.7 0.1
H -3.6 -0.3 -0.7
H -0.4 -0.6 2.2
H 0.8 1.3 0.1
H -0.9 1.2 -2.4
H -1.1 2.0 -0.9
H 3.1 -1.7 1.6
H 4.0 -0.2 0.1

Changing bonds at start, saddle and product (Å; atoms numbered as listed): C3–O4 1.43, 1.93, 4.27; C1–C6 4.83, 2.27, 1.55